Calculated barriers (electronic energies, gas phase; relative to separate molecules; closed-shell steps only)

C[C@@]1([O:3][C@H:1](C)[OH:2])CN1>>CC1([OH:3])CN1.C[CH:1]=[O:2]
broken C1-O3, O2-H4; formed O3-H4
Ea = 48.7 ± 0.6 kcal/mol

C[C@H](O)[O:1][C@:2]1(C)C[NH:3]1>>CC(O)[OH:1].C[C:2]1=[N:3]C1
broken O1-C2, N3-H4; formed O1-H4
Ea = 65.4 ± 0.6 kcal/mol

C[C@@H](O[C@]1(C)[CH2:2][NH:3]1)[OH:1]>>C[C@H]1O[C@@](C)([NH2:3])[CH2:2][O:1]1
broken O1-H4, C2-N3; formed O1-C2, N3-H4
Ea = 70.8 ± 0.6 kcal/mol

C[C@H](O)[O:1][C@:2]1([CH3:3])CN1>>C1N[C:2]1=[CH2:3].CC(O)[OH:1]
broken O1-C2, C3-H4; formed O1-H4
Ea = 79.7 ± 0.6 kcal/mol

C[C@H](O)[O:1][C@@:2]1(C)N[CH2:3]1>>CC(O)[OH:1].C[C:2]1=[CH:3]N1
broken O1-C2, C3-H4; formed O1-H4
Ea = 84.2 ± 0.6 kcal/mol

CCC(C)(F)[OH:1].O=NC(O)[C:3]#[N:2]>>CC[C@@](C)(F)[O:1][C:3]([C@H](O)N=O)=[NH:2]
broken O1-H4; formed O1-C3, H4-N2
Ea = 51.4 ± 0.8 kcal/mol

CS(=O)C/C(=N/[N+:1]#[N:2])O[BH2-:3]C>>CS(=O)CC1=N[NH+:1]=[N:2][BH-:3](C)O1
broken B3-H4; formed N1-H4, N2-B3
Ea = 15.2 ± 0.8 kcal/mol

CCCC[N:1](S)[CH2:2][O:3][CH3:4]>>CCCC[N:1](S)[CH3:4].[CH2:2]=[O:3]
broken N1-C2, O3-C4; formed N1-C4
Ea = 72.9 ± 0.6 kcal/mol

CCCC[N:1](CO[CH3:3])[SH:2]>>CCCC[NH:1]C[O+]=[CH2:3].[SH-:2]
broken N1-S2, C3-H4; formed N1-H4
Ea = 76.2 ± 2.1 kcal/mol